Calculated reactions, lowest barriers found (gas phase, no zero-point energy; relative to separate molecules; machine-learned potential, ±2 kJ/mol)

Reactions of C=CCC1=CC(=O)OC1=O.O=CO
- C=CCC1=CC(O)(OC=O)OC1=O: barrier 74 kJ/mol; ΔE +1 kJ/mol
- O=COCCCC1=CC(=O)OC1=O: barrier 161 kJ/mol; ΔE -67 kJ/mol
- C=CCC1=CC(=O)OC1(O)OC=O: barrier 162 kJ/mol; ΔE -4 kJ/mol
- C=C/C=C1\C(=O)OC(=O)C1OCO: barrier 252 kJ/mol; ΔE +47 kJ/mol